Calculated barriers (gas phase, no zero-point energy; relative to separate molecules; closed-shell steps only; machine-learned potential)

{
  "reactant": "CC/C(Cl)=C(\\CF)OC",
  "reactions_kcal_mol": [
    {
      "product": "C=C(OC)/C(Cl)=C/C.F",
      "barrier": 60.3,
      "error": 0.7,
      "type": "loss of hydrogen fluoride"
    },
    {
      "product": "CC=C=C(CF)OC.Cl",
      "barrier": 74.8,
      "error": 0.6,
      "type": "loss of hydrogen chloride"
    },
    {
      "product": "CCC(Cl)=C=CF.CO",
      "barrier": 80.2,
      "error": 0.6,
      "type": "loss of methanol"
    },
    {
      "product": "C.C=C(Cl)/C(=C/F)OC",
      "barrier": 83.3,
      "error": 2.1,
      "type": "loss of methane"
    }
  ]
}

{
  "reactant": "CC#CCC(=O)C([O-])CCl",
  "reactions_kcal_mol": [
    {
      "product": "CC#C/C=C(\\[O-])C(O)CCl",
      "barrier": 11.4,
      "error": 0.7,
      "type": "[1,4] hydrogen shift"
    },
    {
      "product": "CC#CCC(=O)C1CO1.[Cl-]",
      "barrier": 12.7,
      "error": 0.7,
      "type": "loss of chloride"
    },
    {
      "product": "CC#CCC(=O)C(O)[CH-]Cl",
      "barrier": 35.4,
      "error": 0.7,
      "type": "[1,3] hydrogen shift"
    },
    {
      "product": "C=C(O)C(=O)CC#CC.[Cl-]",
      "barrier": 44.2,
      "error": 0.7,
      "type": "loss of chloride"
    },
    {
      "product": "O=C1COC1CCl.[C-]#CC",
      "barrier": 63.9,
      "error": 0.7
    }
  ]
}

{
  "reactant": "CC/C(CO)=N/OC",
  "reactions_kcal_mol": [
    {
      "product": "C=O.CCC(=N)CO",
      "barrier": 56.0,
      "error": 2.1,
      "type": "loss of formaldehyde"
    },
    {
      "product": "C/C=C(\\CO)NOC",
      "barrier": 66.7,
      "error": 0.6,
      "type": "[1,3] hydrogen shift"
    },
    {
      "product": "CCC1(NOC)CO1",
      "barrier": 83.3,
      "error": 0.6
    },
    {
      "product": "C=O.CC/C=N/OC",
      "barrier": 97.3,
      "error": 0.6,
      "type": "loss of formaldehyde"
    }
  ]
}

{
  "reactant": "CCC(CCS)N[SiH3]",
  "reactions_kcal_mol": [
    {
      "product": "C=CC(CC)N[SiH3].S",
      "barrier": 75.0,
      "error": 0.6,
      "type": "loss of hydrogen sulfide"
    },
    {
      "product": "CC/C=C/CS.N[SiH3]",
      "barrier": 76.0,
      "error": 0.6
    },
    {
      "product": "CC/C=C\\CS.N[SiH3]",
      "barrier": 77.4,
      "error": 0.6
    },
    {
      "product": "CCC(=N)CCS.[SiH4]",
      "barrier": 79.6,
      "error": 0.6
    },
    {
      "product": "CC.[SiH3]/N=C/CCS",
      "barrier": 102.1,
      "error": 0.6,
      "type": "loss of ethane"
    },
    {
      "product": "CC/C=N\\[SiH3].CCS",
      "barrier": 102.2,
      "error": 0.6
    },
    {
      "product": "CC.[SiH3]/N=C\\CCS",
      "barrier": 103.6,
      "error": 0.6,
      "type": "loss of ethane"
    },
    {
      "product": "CC(CCS)CN[SiH3]",
      "barrier": 112.7,
      "error": 0.6
    }
  ]
}

{
  "reactant": "CONC1CO1.O=CC1COC1",
  "reactions_kcal_mol": [
    {
      "product": "CON[C@H]1CO[C@@H](C2COC2)O1",
      "barrier": 20.2,
      "error": 0.8
    }
  ]
}

{
  "reactant": "C=C1CC=C(PO)C1F",
  "reactions_kcal_mol": [
    {
      "product": "C=C1CC/C(=P/O)C1F",
      "barrier": 52.8,
      "error": 0.6,
      "type": "[1,3] hydrogen shift"
    },
    {
      "product": "C=C1C=CC(PO)=C1.F",
      "barrier": 56.6,
      "error": 0.6,
      "type": "loss of hydrogen fluoride"
    },
    {
      "product": "C=C1C=CC(=P)C1F.O",
      "barrier": 71.8,
      "error": 0.6,
      "type": "loss of water"
    },
    {
      "product": "CC1=C(F)C(PO)=CC1",
      "barrier": 103.3,
      "error": 2.1,
      "type": "[1,3] hydrogen shift"
    }
  ]
}

{
  "reactant": "NCC#CC(=S)Cl",
  "reactions_kcal_mol": [
    {
      "product": "NCC(Cl)=C=C=S",
      "barrier": 42.4,
      "error": 0.5,
      "type": "[1,3] shift of a group"
    },
    {
      "product": "NC=C=C=C(S)Cl",
      "barrier": 49.5,
      "error": 0.5,
      "type": "[1,5] hydrogen shift"
    },
    {
      "product": "[NH2+]=CC=C=C([S-])Cl",
      "barrier": 51.5,
      "error": 0.5,
      "type": "[1,2] hydrogen shift"
    },
    {
      "product": "S=C(Cl)C1=[C-]C[NH2+]1",
      "barrier": 56.1,
      "error": 0.5,
      "type": "ring closure (ring of 4)"
    },
    {
      "product": "SC(Cl)=C=C1CN1",
      "barrier": 70.4,
      "error": 2.1
    },
    {
      "product": "NC=C=CC(=S)Cl",
      "barrier": 78.8,
      "error": 0.5,
      "type": "[1,3] hydrogen shift"
    },
    {
      "product": "S=C(Cl)/C=C1\\CN1",
      "barrier": 89.3,
      "error": 0.5
    }
  ]
}

{
  "reactant": "CC[C@H](C)[C@H](C)N=N",
  "reactions_kcal_mol": [
    {
      "product": "C/C=C/C.C/C=N/N",
      "barrier": 47.1,
      "error": 0.6
    },
    {
      "product": "C/C=N\\N.C=CCC",
      "barrier": 50.0,
      "error": 0.6
    },
    {
      "product": "CCC(C)/C(C)=N/N",
      "barrier": 69.1,
      "error": 0.6,
      "type": "[1,3] hydrogen shift"
    },
    {
      "product": "CCC(C)/C(C)=N\\N",
      "barrier": 69.5,
      "error": 0.6,
      "type": "[1,3] hydrogen shift"
    }
  ]
}

{
  "reactant": "O=C(CBr)C([O-])c1ccc(F)cc1",
  "reactions_kcal_mol": [
    {
      "product": "O=C1COC1c1ccc(F)cc1.[Br-]",
      "barrier": 11.1,
      "error": 1.0,
      "type": "loss of bromide"
    },
    {
      "product": "[O-]/C(=C\\Br)C(O)c1ccc(F)cc1",
      "barrier": 14.1,
      "error": 0.9,
      "type": "[1,4] hydrogen shift"
    },
    {
      "product": "O=CC([O-])(CBr)c1ccc(F)cc1",
      "barrier": 18.5,
      "error": 0.9,
      "type": "[1,2] shift of a group"
    },
    {
      "product": "O=C(CBr)C(O)c1[c-]cc(F)cc1",
      "barrier": 19.3,
      "error": 0.9,
      "type": "[1,4] hydrogen shift"
    },
    {
      "product": "C=C=O.O=Cc1ccc(F)cc1.[Br-]",
      "barrier": 22.1,
      "error": 0.9
    },
    {
      "product": "[O-]/C(CBr)=C(/O)c1ccc(F)cc1",
      "barrier": 40.4,
      "error": 0.9,
      "type": "[1,2] hydrogen shift"
    },
    {
      "product": "O=C(CBr)C1OC2(F)C=C[C-]1C=C2",
      "barrier": 81.1,
      "error": 0.9,
      "type": "ring closure (ring of 6)"
    }
  ]
}

{
  "reactant": "O=CCC(=O)C[O-]",
  "reactions_kcal_mol": [
    {
      "product": "O=C(/C=C/[O-])CO",
      "barrier": 5.0,
      "error": 0.3,
      "type": "[1,4] hydrogen shift"
    },
    {
      "product": "C=C[O-].O=C1CO1",
      "barrier": 38.4,
      "error": 0.4
    }
  ]
}

{
  "reactant": "COC(=O)CC(=O)C(N)[O-]",
  "reactions_kcal_mol": [
    {
      "product": "CO/C([O-])=C\\C(=O)C(N)O",
      "barrier": 11.5,
      "error": 0.7,
      "type": "[1,4] hydrogen shift"
    },
    {
      "product": "COC(=O)CC(N)([O-])C=O",
      "barrier": 16.6,
      "error": 0.7,
      "type": "[1,2] shift of a group"
    },
    {
      "product": "COC(=O)C/C([O-])=C(/N)O",
      "barrier": 49.9,
      "error": 0.7,
      "type": "[1,2] hydrogen shift"
    }
  ]
}

{
  "reactant": "Cl[C@H]1C=C2NC[C@H]1O2",
  "reactions_kcal_mol": [
    {
      "product": "C=[NH+]/[C-]=C\\C(Cl)C=O",
      "barrier": 33.9,
      "error": 2.1
    },
    {
      "product": "O=C1NC[C@H]2[C@@H](Cl)[C@@H]12",
      "barrier": 37.3,
      "error": 2.1,
      "type": "[1,3] shift of a group"
    },
    {
      "product": "O=C1C=CC(Cl)CN1",
      "barrier": 38.5,
      "error": 0.6
    },
    {
      "product": "Cl[C@H]1CC2=NC[C@H]1O2",
      "barrier": 50.6,
      "error": 2.1,
      "type": "[1,3] hydrogen shift"
    }
  ]
}